Computed reactions and their energies (gas phase, electronic energies; products apart; closed-shell steps only; ±0.03 eV)

reactant: CCC1=N[C:1](F)([Br:2])ON[CH2:3]1
product: CCC1=[CH:3]NO[C:1](F)=N1.[BrH:2]
bonds: broken C1-Br2, C3-H4; formed Br2-H4
reaction energy: 0.74 eV

reactant: CCC1=N[C:1](Br)([F:2])ON[CH2:3]1
product: CCC1=[CH:3]NO[C:1](Br)=N1.[FH:2]
bonds: broken C1-F2, C3-H4; formed F2-H4
reaction energy: 0.74 eV

reactant: CCC1=NC(F)(Br)[O:1][NH:2][CH2:3]1
product: CC/C(=N/C(F)(Br)[OH:1])[CH:3]=[NH:2]
bonds: broken O1-N2, C3-H4; formed O1-H4
reaction energy: -1.14 eV

reactant: CC[C:1]1=N[C:2](F)(Br)[O:3][NH:4]C1
product: CC[CH:1](C[N:4]=[O:3])/N=[C:2](/F)Br
bonds: broken C2-O3, N4-H5; formed C1-H5
reaction energy: 0.90 eV

reactant: C[CH2:1]C1=[N:2]C(F)(Br)ONC1
product: C/[CH:1]=C1\CNOC(F)(Br)[NH:2]1
bonds: broken C1-H3; formed N2-H3
reaction energy: 0.22 eV

reactant: CCC1=NC(F)(Br)[O:1][NH:2][CH2:3]1
product: CCC1=N[C@](F)(Br)[O:1][C@@H:3]1[NH2:2]
bonds: broken O1-N2, C3-H4; formed O1-C3, N2-H4
reaction energy: -1.87 eV

reactant: CC[C:1](C)([CH2:2]N)[O:3]N
product: CC/[C:1](C)=[CH:2]/N.N[OH:3]
bonds: broken C1-O3, C2-H4; formed O3-H4
reaction energy: 0.61 eV

reactant: C[CH2:1][C:2](C)(CN)[O:3]N
product: C/[CH:1]=[C:2](/C)CN.N[OH:3]
bonds: broken C1-H4, C2-O3; formed O3-H4
reaction energy: 0.81 eV